Computed activation energies (gas phase, electronic energies; relative to separate molecules; closed-shell steps only)

CN[SiH2]C#N.FC(Cl)=C1CC1

| product | barrier (kcal/mol) |
|---|---|
| CNC1(C(F)(Cl)[SiH2]C#N)CC1 | 45 ± 1 |
| CN[SiH2]C(=N)C(F)(Cl)C1=CC1 | 47 ± 1 |
| CN[SiH2]/C=N/C(F)(Cl)C1=CC1 | 52 ± 1 |
| CN[SiH2]F.N#CC(Cl)=C1CC1 | 63 ± 1 |

---

NC1=NC[C@@H]2C[C@@H]2O1

| product | barrier (kcal/mol) |
|---|---|
| N=C1NC[C@@H]2C[C@@H]2O1 | 47 ± 1 |
| NC(=O)NCC1C=C1 | 58 ± 1 |
| C1=CC1.C=NC(N)=O | 60 ± 1 |
| N=C=NC[C@@H]1C[C@@H]1O | 61 ± 1 |
| N/C(O)=N/CC1C=C1 | 87 ± 1 |
| C=NC(N)OC1C=C1 | 90 ± 1 |

---

Cl.O=C1C=CC(=O)C(OC(F)(F)F)=C1

| product | barrier (kcal/mol) |
|---|---|
| O=C1C=CC(O)(Cl)C(OC(F)(F)F)=C1 | 29 ± 1 |
| O=C1C=CC(=O)C(Cl)(OC(F)(F)F)C1 | 41 ± 1 |
| O=C1C=C(OC(F)(F)F)C(=O)C(Cl)C1 | 48 ± 1 |
| O=C1C=CC(=O)[C@@H](OC(F)(F)F)[C@@H]1Cl | 54 ± 1 |

---

C/N=c1\sonc1S.C=C1[C@H]2C[C@@H]1C2

| product | barrier (kcal/mol) |
|---|---|
| C/N=c1\so[nH]c1=S.C=C1[C@H]2C[C@@H]1C2 | 40 ± 1 |

---

C[C@@H]1C[C@@](O)(SN)CO1

| product | barrier (kcal/mol) |
|---|---|
| C=CCC(O)(CO)SN | 66 ± 1 |
| CC1C=C(SN)CO1.O | 72 ± 1 |
| CC(C)OCC(=O)SN | 85 ± 1 |
| C/C=C\C(O)(CO)SN | 86 ± 1 |

---

ClC(Br)=C=NC1CO1

| product | barrier (kcal/mol) |
|---|---|
| Cl/C(Br)=C1\N=CCO1 | 43 ± 1 |
| O=C/C=N\C=C(\Cl)Br | 47 ± 1 |
| N#CC(Cl)(Br)CC=O | 47 ± 1 |
| O=C/C=N\C=C(/Cl)Br | 48 ± 1 |
| C=COC(Cl)(Br)C#N | 54 ± 1 |
| O=CCN=C=C(Cl)Br | 56 ± 2 |
| CC(=O)N=C=C(Cl)Br | 63 ± 2 |